Addition, calculated barrier and reaction energy (gas phase, no zero-point energy; relative to separate molecules; closed-shell steps only; ±3 kJ/mol)

(barrier, reaction energy; kJ/mol)
C1NO[SiH2]1.CCC(O)C=S → CC[C@@H](O)CS[Si@@H]1CNO1: 51, -218
C=COCBO.CO/N=C(/S)Br → CON(C(=S)Br)C(C)OCBO: 59, -82
N=C=C=O.O=C(F)OCS → N=CC(=O)SCOC(=O)F: 59, -230
CCC/C=C\N.S=NCCS → CCCC(CN)S/N=C/CS: 62, -161
CC(Cl)/C=C\O.OC(S)(Cl)C=S → C/C(Cl)=C/[C@@H](O)[C@@H](S)[C@@](O)(S)Cl: 118, -90
CC(Cl)CC=N.OCC1(F)N=N1 → C[C@@H](Cl)C[C@@H](N)OCC1(F)N=N1: 130, -74
C=C(O)C(=C)Br.N#C/N=C/CCl → C=C(O)C(Br)CN(C#N)/C=C/Cl: 156, -65
CN(C)NC#N.NCCNO → CN(C)NC(=N)NCCNO: 170, -106
CN=O.N=CNCCCl → CN(O)N(C=N)CCCl: 201, -16
N=C1S[C@@H]2S[C@H]12.[SiH3][SiH]1C=C1 → C1=C[SiH]1[SiH2]N[C@H]1S[C@@H]2S[C@@H]21: 207, -142